Computed reactant, transition state and product (electronic energies, gas phase; ±0.6 kcal/mol)

CC(C)SC(=S)/N=C/S → CC(C)SC(=S)NC=S ([1,3] hydrogen shift)

Reactant (Å):
C -0.446 -1.409 0.571
C -1.099 -0.053 0.368
C -2.534 -0.036 0.878
S -0.224 1.268 1.271
C 1.198 1.597 0.337
S 2.273 2.719 0.860
N 1.299 0.903 -0.872
C 2.451 0.464 -1.199
S 2.771 -0.345 -2.695
H 0.580 -1.417 0.209
H -0.443 -1.677 1.628
H -1.006 -2.172 0.025
H -1.069 0.227 -0.684
H -3.011 0.925 0.699
H -2.570 -0.246 1.947
H -3.107 -0.809 0.367
H 3.321 0.567 -0.549
H 1.525 -0.210 -3.168

Transition state (Å), 27.8 kcal/mol above it:
C -0.488 -1.474 0.475
C -1.096 -0.107 0.205
C -2.575 -0.070 0.567
S -0.310 1.198 1.210
C 1.273 1.431 0.542
S 2.318 2.452 1.289
N 1.539 0.737 -0.632
C 2.713 0.711 -1.231
S 2.583 -0.224 -2.621
H 0.574 -1.498 0.238
H -0.609 -1.737 1.526
H -0.992 -2.228 -0.130
H -0.971 0.171 -0.840
H -3.019 0.898 0.340
H -2.718 -0.276 1.628
H -3.105 -0.836 0.003
H 3.590 1.218 -0.848
H 1.206 -0.068 -1.728

Product (Å), at -9.5 kcal/mol:
C -0.520 -1.499 0.453
C -1.119 -0.128 0.175
C -2.579 -0.063 0.610
S -0.283 1.194 1.119
C 1.315 1.380 0.445
S 2.375 2.353 1.222
N 1.575 0.711 -0.731
C 2.781 0.673 -1.371
S 3.019 -0.155 -2.747
H 0.541 -1.549 0.210
H -0.632 -1.741 1.509
H -1.039 -2.257 -0.133
H -1.073 0.120 -0.888
H -3.019 0.908 0.389
H -2.667 -0.247 1.681
H -3.149 -0.830 0.087
H 3.549 1.244 -0.862
H 0.837 0.184 -1.174

Changing bonds at start, saddle and product (Å; atoms numbered as listed): S9-H18 1.34, 1.65, 2.71; N7-H18 2.56, 1.40, 1.01